Substitution at carbon: 5 computed examples (gas phase, no zero-point energy; relative to the pair in contact; products in contact; closed-shell steps only; ±3 kJ/mol)

reaction energy in kJ/mol
N#CCC(=O)CCl.[Cl-] | C=C([O-])CCl.N#CCl | 227
C=[N+]([O-])[O-].COCOCO | C=[N+]([O-])OCOCOC.[OH-] | 190
N#CCC(=O)CCl.[Cl-] | O=C(CCl)CCl.[C-]#N | 163
C=[N+]([O-])[O-].COCOCO | O=N[O-].[CH2-][O+](CO)COC | 280
C=[N+]([O-])[O-].COCOCO | C=[N+]([O-])OC.[O-]COCO | 141